Calculated reactions and barriers (gas phase, electronic energies; products apart; closed-shell steps only)

CC[C@@:1](C)([Cl:2])[CH2:3]C[C@H](C)O>>CC/[C:1](C)=[CH:3]/CC(C)O.[ClH:2]
broken C1–Cl2, C3–H4; formed Cl2–H4
Ea = 48.0 ± 0.7 kcal/mol; energy change 21.0 ± 0.7 kcal/mol

CC[C@@:1](CC[C@H](C)O)([CH3:2])[Cl:3]>>CC[C:1](CCC(C)O)=[CH2:2].[ClH:3]
broken C1–Cl3, C2–H4; formed Cl3–H4
Ea = 49.5 ± 0.7 kcal/mol; energy change 21.8 ± 0.7 kcal/mol

C[C@H](O)CC[C@@:2](C)([CH2:1]C)[Cl:3]>>CC(O)CC/[C:2](C)=[CH:1]/C.[ClH:3]
broken C1–H4, C2–Cl3; formed Cl3–H4
Ea = 51.1 ± 0.7 kcal/mol; energy change 20.8 ± 0.7 kcal/mol

CC[C@@](C)(Cl)CC[C@H:1]([CH3:2])[OH:3]>>CCC(C)(Cl)CC[CH:1]=[CH2:2].[OH2:3]
broken C1–O3, C2–H4; formed O3–H4
Ea = 72.5 ± 0.7 kcal/mol; energy change 15.8 ± 0.7 kcal/mol

CC[C@@](C)(Cl)C[CH2:1][C@H:2](C)[OH:3]>>CCC(C)(Cl)C[CH3:1].C[CH:2]=[O:3]
broken C1–C2, O3–H4; formed C1–H4
Ea = 90.5 ± 0.7 kcal/mol; energy change 13.9 ± 0.7 kcal/mol

CC[C@@](C)(Cl)CC[C@H:1]([CH3:2])[OH:3]>>CCC(C)(Cl)CC[CH:1]=[O:3].[CH4:2]
broken C1–C2, O3–H4; formed C2–H4
Ea = 91.1 ± 0.7 kcal/mol; energy change 11.6 ± 0.7 kcal/mol

C[N+](C)([O-:1])[CH2:2]CC#N>>C[N+](C)([OH:1])[CH-:2]CC#N
broken C2–H3; formed O1–H3
Ea = 41.5 ± 0.6 kcal/mol; energy change 33.7 ± 0.6 kcal/mol

C[N+:2](CCC#N)([CH3:1])[O-:3]>>C[N:2](CCC#N)[CH2:1][OH:3]
broken C1–H4, N2–O3; formed C1–O3, O3–H4
Ea = 45.6 ± 0.6 kcal/mol; energy change -44.4 ± 0.6 kcal/mol

C[N+:1](C)([O-:2])[CH2:3]CC#N>>C[N:1](C)[O:2][CH2:3]CC#N
broken N1–C3; formed O2–C3
Ea = 61.5 ± 0.6 kcal/mol; energy change -9.9 ± 0.6 kcal/mol

C[N+:2](CCC#N)([CH3:1])[O-:3]>>C[N:2](CCC#N)[O:3][CH3:1]
broken C1–N2; formed C1–O3
Ea = 62.6 ± 0.6 kcal/mol; energy change -9.7 ± 0.6 kcal/mol

C[N+:1](C)(CCC#[N:3])[O-:2]>>C[N:1](C)CCC#[N+:3][O-:2]
broken N1–O2; formed O2–N3
Ea = 81.8 ± 0.6 kcal/mol; energy change 9.8 ± 0.6 kcal/mol

CSC(=C=C=[CH2:1])/N=[CH:2]/C=N>>CSC1=N[CH:2](C=N)[CH2:1]C#C1
formed C1–C2
Ea = 31.4 ± 0.7 kcal/mol; energy change 12.8 ± 0.7 kcal/mol

C=[C:1]=C=[C:2](/N=C/C=N)[S:3][CH3:4]>>C=[CH:1]C#[C:2]/N=C/C=N.[S:3]=[CH2:4]
broken C2–S3, C4–H5; formed C1–H5
Ea = 46.2 ± 0.7 kcal/mol; energy change 24.6 ± 0.7 kcal/mol

CC[N:1](C(C)=[NH:4])[S:2][CH3:3]>>CC/[N:1]=C(\C)[NH2:4].[S:2]=[CH2:3]
broken N1–S2, C3–H5; formed N4–H5
Ea = 38.5 ± 0.6 kcal/mol; energy change 18.5 ± 0.6 kcal/mol

CS[N:3](C(C)=[NH:4])[CH2:2][CH3:1]>>CS/[N:3]=C(\C)[NH2:4].[CH2:1]=[CH2:2]
broken C1–H5, C2–N3; formed N4–H5
Ea = 59.0 ± 0.6 kcal/mol; energy change 18.9 ± 0.6 kcal/mol

CS[N:3](C(C)=[NH:4])[CH2:2][CH3:1]>>CS/[N:3]=C(/C)[NH2:4].[CH2:1]=[CH2:2]
broken C1–H5, C2–N3; formed N4–H5
Ea = 62.8 ± 0.6 kcal/mol; energy change 16.8 ± 0.6 kcal/mol

CS[N:3](C(C)=N)[CH2:2][CH3:1]>>CS[NH:3]C(C)=N.[CH2:1]=[CH2:2]
broken C1–H4, C2–N3; formed N3–H4
Ea = 82.3 ± 0.6 kcal/mol; energy change 20.8 ± 0.6 kcal/mol

C=C(C)[CH:1]1[CH2:2][SiH2]CC[S:3]1>>C=C(C)/[CH:1]=[CH:2]/[SiH2]CC[SH:3]
broken C1–S3, C2–H4; formed S3–H4
Ea = 63.1 ± 2.1 kcal/mol; energy change 14.9 ± 0.6 kcal/mol

C=C(C)C1C[SiH2][CH2:1][CH2:2][S:3]1>>C=C(C)C(C[SiH2][CH:1]=[CH2:2])[SH:3]
broken C1–H4, C2–S3; formed S3–H4
Ea = 76.8 ± 2.1 kcal/mol; energy change 20.4 ± 0.6 kcal/mol

C=C(C)C(=[O:1])[S:2][CH2:3][CH3:4]>>C=C(C)C([OH:1])=[S:2].[CH2:3]=[CH2:4]
broken S2–C3, C4–H5; formed O1–H5
Ea = 55.4 ± 0.6 kcal/mol; energy change 29.2 ± 0.6 kcal/mol